Isomers by computed energy, kcal/mol (gas phase, no zero-point energy; best shapes found; machine-learned potential, ±0.7 kcal/mol)

C1NO[C@@H]2CNN[C@H]12  0
N=NCC1CCNO1  8
O=NCC1CCNN1  16

---

CCO[SiH](OC)C(C)C  0
COCC[SiH](O)C(C)C  23
COCCO[SiH2]C(C)C  46

---

CCC(C)O[SiH2]OC(C)=O  0
CC(=O)O[SiH2]OCC(C)C  3
C=C(O)O[SiH2]OCC(C)C  29
C[C]O[SiH](O)OCC(C)C  36

---

CC(C=O)SC/N=C/C=C\O  0
CC(CO)SCN=C=CC=O  10
C[C@@H](CO)S[C@@H]1N=C1/C=C\O  25
[CH2-][S+](O/C=C\C#N)C(C)CO  39